[3,3] sigmatropic shift: 6 computed examples (electronic energies, gas phase; ±3 kJ/mol)

(barrier, reaction energy; kJ/mol)
C=CC([SiH3])O/C=C/C(=O)OC | COC(=O)C(C=O)C/C=C\[SiH3] | 118 | -63
C=CC(CN)O/C=C/OC(F)(F)F | NC/C=C/CC(C=O)OC(F)(F)F | 106 | -82
C=CCC(C=C)O/C=C/N | C=CCC/C=C/O/C=C/N | 190 | -5
C=CC(N)O/C=C/C(F)(F)F | N/C=C/CC(C=O)C(F)(F)F | 93 | -64
C=CC(COC)O/C=C/C(C)C | COC/C=C\CC(C=O)C(C)C | 157 | -67
C=CC(O/C=C/S)C(F)F | O=CC(S)C/C=C\C(F)F | 149 | -68